Easiest reactions found, calculated (gas phase, no zero-point energy; relative to separate molecules; ±0.04 eV)

# COO.O=C=Cc1ccc(Cl)cc1
1. COO/C(O)=C\c1ccc(Cl)cc1; activation energy 1.45 eV   reaction energy -0.67 eV  (addition)